Computed activation energies (electronic energies, gas phase; relative to separate molecules; closed-shell steps only; from a machine-learned potential)

reaction, barrier (kJ/mol)
OCOCCNS >> C=O.OCCNS  206 ± 2
OCOCCNS >> C=CNS.OCO  333 ± 2
OCOCCNS >> O=COCCNS.[H][H]  350 ± 2
OCOCCNS >> C=N.C=[O+]CO.[SH-]  376 ± 9
CC(C)/C(C=N)=C\CO >> CC(C)C1=CNC1CO  198 ± 3
CC(C)/C(C=N)=C\CO >> CC(C)/C(=C/N)C1CO1  198 ± 3
CC(C)/C(C=N)=C\CO >> C=CC(C=N)=C(C)C.O  302 ± 3
CC(C)/C(C=N)=C\CO >> C.C/C=C(C=N)/C=C\O  339 ± 9
CC(C)/C(C=N)=C\CO >> C.C/C=C(C=N)\C=C\O  352 ± 3
CC(C)/C(C=N)=C\CO >> C=C(C=N)C(C)C.C=O  372 ± 3
CC(C)/C(C=N)=C\CO >> C=CC(=C=N)C(C)C.O  393 ± 3
CC1=C(N)CC(F)=C(O)N1 >> CC1=C(N)CC(F)=C([O-])[NH2+]1  193 ± 3
CC1=C(N)CC(F)=C(O)N1 >> CC1=C(N)CC(F)=C([OH2+])[N-]1  298 ± 3
CC1=C(N)CC(F)=C(O)N1 >> C=C=C(N)CC(F)C(=N)O  342 ± 9
CCSCN=O.CSN=C(F)F >> CSNC(F)(F)C(C)SCN=O  352 ± 4
CNOC(C)(C)C(C)=O >> CC(C)=C(C)O.CN=O  197 ± 3
CNOC(C)(C)C(C)=O >> C=N.CC(=O)C(C)(C)O  245 ± 3
CNOC(C)(C)C(C)=O >> C=C(C)C(C)=O.CNO  290 ± 3
CNOC(C)(C)C(C)=O >> CC1(O)CNOC1(C)C  343 ± 3
C=NCC(=O)/C(C)=N/C(=S)Cl >> C=NCC(=O)C(=C)N=C=S.Cl  144 ± 3
C=NCC(=O)/C(C)=N/C(=S)Cl >> C=NCC(=O)C1CSC(Cl)=N1  273 ± 3
C=NCC(=O)/C(C)=N/C(=S)Cl >> C=NCC(=O)C(=C)N1SC1Cl  288 ± 9